Calculated relative energies of isomers, kJ/mol (electronic energies, gas phase; best shapes found; machine-learned potential)

| isomer | energy |
|---|---|
| C=NC(=S)C=C=C(CN)CO | 0 |
| C=NC(S)=C=C=C(CN)CO | 68 ± 3 |
| C=[NH+]C([S-])=C=C=C(CN)CO | 114 ± 9 |